Partners for C[Si](C)(C)c1ccc[nH]1: lowest computed barriers found (gas phase, no zero-point energy; relative to separate molecules; products apart, ions in contact; machine-learned potential, ±0.03 eV)

| partner | products | barrier (eV) | reaction energy (eV) |
|---|---|---|---|
| hydrogen fluoride | C[Si](C)(C)F.c1cc[nH]c1 | 1.34 | -1.43 |
| boron trifluoride | C[Si](C)(C)c1ccc(B(F)F)[nH]1.F | 1.84 | +0.95 |
| hydrogen chloride | C[Si](C)(C)C1=[NH+]CC=C1.[Cl-] | 0.76 | +0.23 |
| 1,3-butadiene | C=C[C@@H]1C[C@@H]2C=C[C@@]1([Si](C)(C)C)N2 | 1.21 | +0.10 |
| hydroxyborane | C[Si](C)(C)C1=CCC(BO)N1 | 1.26 | -0.21 |